Computed reactions, easiest found (gas phase, no zero-point energy; products apart; closed-shell steps only)

product, barrier, reaction energy (eV)

**CC#CC(N)Cc1ccc(C#N)cc1**
C=C1C=CC(C#N)=CC1C(C)=C=CN	2.14 ± 0.04	1.32 ± 0.04
C#CC.N#Cc1ccc(CC=N)cc1	3.37 ± 0.04	0.98 ± 0.04

**NC(S)COC(F)(F)F**
[NH3+]C([S-])COC(F)(F)F	1.32 ± 0.03	0.83 ± 0.03
N=CCOC(F)(F)F.S	2.07 ± 0.03	0.83 ± 0.03
N/C=C\OC(F)(F)F.S	2.31 ± 0.03	0.82 ± 0.03
[NH3+]C(S)[CH-]OC(F)(F)F	2.92 ± 0.03	2.66 ± 0.03
C=C(N)S.OC(F)(F)F	2.97 ± 0.03	0.45 ± 0.03
NC(S)CF.O=C(F)F	3.13 ± 0.03	0.51 ± 0.03

**CC(N)B(O)O**
CC1N[B-]1(O)[OH2+]	2.72 ± 0.02	2.46 ± 0.02
CC1OB1O.N	2.96 ± 0.02	2.02 ± 0.02
C=CN.OBO	3.10 ± 0.02	1.32 ± 0.02
C=CB(O)O.N	3.23 ± 0.02	0.68 ± 0.02
CCN.O=BO	3.40 ± 0.02	1.17 ± 0.02
CC(=N)B(O)O.[H][H]	4.76 ± 0.02	1.15 ± 0.02

**NCC[SiH3]**
C=C.N[SiH3]	2.07 ± 0.01	0.22 ± 0.01
C=C[SiH3].N	2.73 ± 0.01	0.66 ± 0.01
C1C[SiH2]N1.[H][H]	2.75 ± 0.01	0.72 ± 0.01
C=CN.[SiH4]	3.26 ± 0.01	1.11 ± 0.01
[CH-]1C[NH2+][SiH2]1.[H][H]	3.74 ± 0.01	2.96 ± 0.01
NCC=[SiH2].[H][H]	4.10 ± 0.01	2.39 ± 0.01
C=N.C[SiH3]	4.43 ± 0.01	0.83 ± 0.01
N=CC[SiH3].[H][H]	4.51 ± 0.01	1.23 ± 0.01

**CC(N)CCC(=O)O**
CC1CCC(O)(O)N1	1.76 ± 0.02	0.33 ± 0.02
CC1CCC(=O)N1.O	1.97 ± 0.02	0.09 ± 0.02
C=CCCC(=O)O.N	3.18 ± 0.02	0.79 ± 0.02
C/C=C/CC(=O)O.N	3.31 ± 0.02	0.73 ± 0.02
CC(N)CC=C(O)O	3.31 ± 0.02	0.92 ± 0.02
CCC(C)N.O=C=O	3.43 ± 0.02	-0.14 ± 0.02
NC1CCC(O)(O)C1	3.75 ± 0.03	0.66 ± 0.02
CC=N.CCC(=O)O	4.59 ± 0.03	0.81 ± 0.02

**CP(C)C(N)CC1CCC1**
C=C.C=CCC(N)P(C)C	2.99 ± 0.09	0.97 ± 0.03

**CC(N)F**
CC=N.F	1.94 ± 0.01	0.74 ± 0.01
C=CN.F	2.06 ± 0.01	0.87 ± 0.01
C=CF.N	3.45 ± 0.01	1.18 ± 0.01
C.N=CF	4.30 ± 0.09	0.82 ± 0.01
CC(=N)F.[H][H]	4.55 ± 0.01	1.20 ± 0.01

**N[C@@H](CCl)[C@@H]1CO1**
C1N[C@@H]1[C@@H]1CO1.Cl	2.53 ± 0.02	1.29 ± 0.02
CC(=O)C(N)CCl	2.76 ± 0.09	-1.22 ± 0.02
N/C(=C/CO)CCl	2.83 ± 0.02	-0.61 ± 0.02
NC(CCl)CC=O	2.88 ± 0.09	-0.99 ± 0.02